Calculated reactions, lowest barriers found (gas phase, electronic energies; relative to the pair in contact; products in contact; from a machine-learned potential, ±0.3 kcal/mol)

**C=C(C)COC.[OH-]**

| product | reaction energy (kcal/mol) | barrier (kcal/mol) |
|---|---|---|
| O.[CH-]=C(C)COC | 11.0 | 11.7 |
| [CH2-]C(C)(O)COC | 13.6 | 17.1 |